Computed reactant, transition state and product (electronic energies, gas phase; from a machine-learned potential, ±0.5 kcal/mol)

CC(=S)[SiH2]C(=N)F → CC(=S)[SiH2]F.[C-]#[NH+]

Start (Å)
C 1.335 1.008 -0.779
C 1.317 0.152 0.444
S 2.627 -0.106 1.376
Si -0.208 -0.708 1.125
C -1.675 -0.634 -0.075
N -1.679 -0.098 -1.208
F -2.792 -1.254 0.417
H 1.016 0.426 -1.644
H 2.325 1.427 -0.942
H 0.599 1.809 -0.681
H -0.642 -0.037 2.360
H 0.073 -2.129 1.365
H -2.584 -0.191 -1.670

Saddle point (Å), 22 kcal/mol above the start
C 1.437 1.009 -0.662
C 1.309 0.100 0.522
S 2.551 -0.228 1.519
Si -0.342 -0.709 1.018
C -1.472 -0.388 -0.473
N -2.090 -0.137 -1.461
F -2.238 -1.293 0.844
H 1.172 0.469 -1.575
H 2.444 1.410 -0.755
H 0.724 1.833 -0.577
H -0.748 0.091 2.176
H 0.017 -2.118 1.180
H -3.048 -0.378 -1.667

Product (Å), -17 kcal/mol from the start
C 0.838 1.445 -0.567
C 0.995 0.654 0.689
S 2.393 0.503 1.508
Si -0.388 -0.277 1.536
C -0.271 -1.870 -1.640
N -1.397 -2.037 -1.901
F -1.752 -0.115 0.717
H 0.512 0.782 -1.371
H 1.772 1.927 -0.844
H 0.056 2.196 -0.440
H -0.610 0.308 2.865
H -0.064 -1.705 1.608
H -2.370 -2.146 -2.076

Bond lengths, start to saddle to product (Å; atoms in order): Si4–C5 1.90, 1.90, 3.56; C5–F7 1.37, 1.77, 3.29; Si4–F7 2.73, 1.99, 1.60


C=C1C=C[C@@H](C)C[C@H]1C → C[C@@H]1C[C@H](C)[C@H]2C=C1C2 (ring closure (ring of 4))

Start (Å)
C 0.925 2.598 0.372
C 0.265 1.431 0.379
C -1.175 1.393 0.123
C -1.851 0.252 -0.070
C -1.192 -1.098 -0.106
C -1.805 -1.974 -1.193
C 0.312 -0.948 -0.296
C 0.909 0.092 0.654
C 2.426 0.104 0.583
H 1.988 2.662 0.543
H 0.398 3.524 0.187
H -1.698 2.342 0.094
H -2.923 0.287 -0.230
H -1.368 -1.591 0.859
H -2.873 -2.117 -1.029
H -1.331 -2.956 -1.212
H -1.672 -1.512 -2.173
H 0.802 -1.912 -0.143
H 0.513 -0.641 -1.328
H 0.611 -0.195 1.670
H 2.861 0.779 1.319
H 2.818 -0.894 0.777
H 2.765 0.415 -0.405

Saddle point (Å), 79 kcal/mol above the start
C -0.044 1.598 -0.670
C 0.051 1.308 0.717
C -1.317 1.191 1.064
C -1.731 0.523 -0.118
C -1.039 -0.858 -0.320
C -1.151 -1.340 -1.760
C 0.428 -0.942 0.173
C 0.936 0.186 1.152
C 2.436 0.374 1.020
H 0.699 1.253 -1.389
H -0.596 2.472 -0.973
H -1.831 1.304 2.006
H -2.764 0.519 -0.485
H -1.643 -1.535 0.296
H -2.187 -1.320 -2.099
H -0.782 -2.360 -1.867
H -0.568 -0.695 -2.420
H 0.598 -1.919 0.630
H 1.075 -0.896 -0.707
H 0.680 -0.088 2.176
H 2.802 1.111 1.735
H 2.964 -0.565 1.196
H 2.693 0.720 0.017

Product (Å), 56 kcal/mol from the start
C -0.265 1.528 -0.679
C 0.002 1.306 0.808
C -1.324 1.126 1.100
C -1.530 0.697 -0.336
C -1.033 -0.796 -0.300
C -1.197 -1.458 -1.663
C 0.443 -0.902 0.182
C 0.956 0.224 1.176
C 2.438 0.487 0.980
H 0.426 1.112 -1.410
H -0.486 2.563 -0.916
H -1.768 0.730 2.005
H -2.469 0.811 -0.884
H -1.668 -1.327 0.416
H -2.242 -1.467 -1.969
H -0.841 -2.489 -1.649
H -0.627 -0.917 -2.419
H 0.597 -1.873 0.652
H 1.091 -0.877 -0.697
H 0.759 -0.098 2.200
H 2.802 1.227 1.691
H 3.016 -0.428 1.113
H 2.628 0.861 -0.027

Bond lengths, start to saddle to product (Å; atoms in order): C1–C4 3.66, 2.07, 1.55